Computed reactant, transition state and product (gas phase, no zero-point energy; ±0.6 kcal/mol)

CCCC(N)(CF)NC → CCCC(=N)CF.CN (loss of methylamine)

24
reactant, positions in Å
C 1.89 0.37 -2.37
C 0.91 0.88 -1.32
C 0.50 -0.22 -0.35
C -0.57 0.16 0.69
N -1.83 0.42 0.01
C -0.15 1.39 1.48
F 1.07 1.18 2.12
N -0.83 -0.88 1.67
C -1.09 -2.21 1.13
H 2.20 1.16 -3.05
H 2.78 -0.04 -1.89
H 1.43 -0.43 -2.96
H 0.03 1.29 -1.82
H 1.38 1.71 -0.77
H 1.39 -0.56 0.19
H 0.12 -1.06 -0.92
H -2.54 0.64 0.69
H -1.75 1.19 -0.64
H -0.04 2.26 0.83
H -0.90 1.59 2.25
H -0.05 -0.92 2.31
H -1.41 -2.86 1.94
H -0.22 -2.68 0.64
H -1.89 -2.15 0.40

24
transition state, 52.6 kcal/mol above the reactant
C 1.76 0.26 -2.53
C 0.89 0.84 -1.43
C 0.49 -0.21 -0.40
C -0.55 0.31 0.58
N -1.87 0.58 0.09
C -0.01 1.44 1.44
F 1.18 1.08 2.09
N -1.01 -0.76 1.58
C -1.01 -2.16 1.14
H 2.05 1.02 -3.25
H 2.66 -0.18 -2.12
H 1.22 -0.52 -3.07
H -0.02 1.28 -1.85
H 1.43 1.65 -0.93
H 1.38 -0.58 0.12
H 0.04 -1.05 -0.94
H -2.02 -0.21 1.36
H -1.98 1.53 -0.25
H 0.19 2.32 0.82
H -0.74 1.70 2.21
H -0.57 -0.65 2.49
H -1.52 -2.76 1.89
H -0.00 -2.52 1.00
H -1.57 -2.21 0.21

24
product, 13.0 kcal/mol relative to the reactant
C 2.09 0.52 -2.38
C 1.03 1.22 -1.54
C 0.23 0.22 -0.70
C -0.80 0.88 0.17
N -2.06 0.74 0.09
C -0.30 1.85 1.21
F 1.00 1.58 1.59
N -0.66 -1.48 2.16
C -1.02 -2.59 1.27
H 2.65 1.23 -2.99
H 2.79 -0.02 -1.75
H 1.63 -0.21 -3.06
H 0.35 1.77 -2.19
H 1.51 1.95 -0.89
H 0.91 -0.33 -0.05
H -0.27 -0.50 -1.35
H -1.49 -0.95 2.40
H -2.30 0.12 -0.68
H -0.33 2.86 0.81
H -0.94 1.80 2.09
H -0.29 -1.84 3.03
H -1.74 -3.30 1.68
H -0.12 -3.13 1.00
H -1.45 -2.17 0.36

Changing bonds at start, saddle and product (Å; atoms numbered as listed): C4-N8 1.46, 1.54, 3.09; N5-H17 1.01, 1.50, 2.92; N8-H17 2.49, 1.17, 1.01


C=C(C)N(C)CCOC → [CH2-]/[N+](C)=C(/C)CCOC ([1,4] shift of a group)

24
reactant, positions in Å
C 1.15 -1.13 1.58
C -0.18 -1.01 1.44
C -1.08 -1.12 2.63
N -0.83 -0.83 0.22
C -2.11 -0.16 0.19
C -0.02 -0.65 -0.97
C 0.57 0.75 -1.11
O 1.34 0.77 -2.29
C 1.93 2.03 -2.49
H 1.56 -1.36 2.55
H 1.85 -1.04 0.76
H -1.60 -0.19 2.84
H -1.83 -1.90 2.49
H -0.49 -1.37 3.51
H -2.05 0.91 0.44
H -2.81 -0.63 0.87
H -2.52 -0.25 -0.82
H 0.78 -1.38 -0.98
H -0.65 -0.85 -1.84
H -0.24 1.49 -1.16
H 1.18 0.99 -0.24
H 2.61 2.29 -1.67
H 2.49 1.99 -3.42
H 1.16 2.82 -2.57

24
transition state, 77.7 kcal/mol above the reactant
C 0.89 -0.87 1.00
C -0.50 -0.97 1.03
C -1.32 -0.82 2.27
N -1.09 -0.95 -0.19
C -2.50 -0.63 -0.31
C -0.27 -0.76 -1.26
C 1.05 0.79 -0.29
O 1.65 0.93 -1.56
C 2.54 2.03 -1.61
H 1.38 -0.68 1.95
H 1.49 -1.46 0.32
H -2.00 0.03 2.24
H -1.92 -1.71 2.47
H -0.66 -0.69 3.12
H -2.69 0.42 -0.11
H -3.09 -1.23 0.38
H -2.82 -0.86 -1.33
H 0.61 -1.37 -1.36
H -0.78 -0.49 -2.18
H 0.14 1.38 -0.16
H 1.79 1.12 0.45
H 3.35 1.92 -0.89
H 2.95 2.07 -2.62
H 2.01 2.97 -1.41

24
product, 29.9 kcal/mol relative to the reactant
C 0.75 -0.75 0.36
C -0.70 -0.53 0.64
C -1.24 -0.67 2.03
N -1.52 -0.43 -0.41
C -2.95 -0.30 -0.14
C -1.17 -0.42 -1.72
C 1.46 0.55 -0.00
O 2.74 0.24 -0.51
C 3.45 1.40 -0.86
H 1.24 -1.19 1.23
H 0.88 -1.45 -0.48
H -1.99 0.08 2.28
H -1.70 -1.65 2.22
H -0.43 -0.55 2.74
H -3.15 0.62 0.40
H -3.29 -1.15 0.45
H -3.48 -0.28 -1.09
H -0.14 -0.46 -2.00
H -1.95 -0.32 -2.44
H 0.89 1.11 -0.75
H 1.56 1.18 0.89
H 3.61 2.05 0.01
H 4.42 1.09 -1.25
H 2.92 1.98 -1.63

Bond lengths, start to saddle to product (Å; atoms in order): C6-C7 1.52, 2.26, 3.29; C1-C7 3.33, 2.10, 1.52